Computed reactions and their energies (gas phase, no zero-point energy; products apart; ±0.6 kcal/mol)

reaction, reaction energy (kcal/mol)
CN1C(Cl)=C[C@@H](F)N[C@@H]1CO >> CN1C(Cl)=CC=NC1CO.F  6
CN1C(Cl)=C[C@@H](F)N[C@@H]1CO >> C/N=C(Cl)/C=C/F.N=CCO  26
CN1C(Cl)=C[C@@H](F)N[C@@H]1CO >> C/N=C(\Cl)CC(F)/N=C/CO  2
CN1C(Cl)=C[C@@H](F)N[C@@H]1CO >> C/N=C(\Cl)CC(F)/N=C\CO  9
CN1C(Cl)=C[C@@H](F)N[C@@H]1CO >> C[C@H]1C(Cl)=N[C@@H](CO)N[C@@H]1F  -16
CN1C(Cl)=C[C@@H](F)N[C@@H]1CO >> CN1[C@H]2CO[C@H]([C@@H](F)N2)[C@@H]1Cl  -1
CCCNC(=O)C(C)Cl >> CCC/N=C(/O)C(C)Cl  17
CCCNC(=O)C(C)Cl >> C=CC(=O)NCCC.Cl  20
CCCNC(=O)C(C)Cl >> C=CC.CC(Cl)C(=N)O  33
CCCNC(=O)C(C)Cl >> CCCN/C(O)=C(/C)Cl  26
CCCNC(=O)C(C)Cl >> CCC[NH2+]/C([O-])=C(/C)Cl  41
CCCNC(=O)C(C)Cl >> C[C@@H](Cl)[C@@]1(O)CCCN1  9
CCCNC(=O)C(C)Cl >> CCCN=C=O.CCCl  19
CCCNC(=O)C(C)Cl >> C=NC(=O)C(C)Cl.CC  35